Computed barriers and reaction energies (electronic energies, gas phase; reactants and products apart; closed-shell steps only; from a machine-learned potential)

CC[C@H](CF)[C@H](SN)[O:1][NH:2][CH3:3]>>CC[C@H](CF)[C@H](SN)[OH:1].[NH:2]=[CH2:3]
broken O1–N2, C3–H4; formed O1–H4
Ea = 58.5 ± 0.8 kcal/mol, ΔE -18.7 ± 0.8 kcal/mol

CC[C@@H:1]([C@@H](ONC)SN)[CH2:2][F:3]>>CC[C:1](C(ONC)SN)=[CH2:2].[FH:3]
broken C1–H4, C2–F3; formed F3–H4
Ea = 63.3 ± 0.8 kcal/mol, ΔE +12.2 ± 0.8 kcal/mol

CC[C@H:1](CF)[C@H:2](SN)[O:3]NC>>CC/[C:1](CF)=[CH:2]\SN.CN[OH:3]
broken C1–H4, C2–O3; formed O3–H4
Ea = 65.0 ± 0.8 kcal/mol, ΔE +16.0 ± 0.8 kcal/mol

CC[C@@H](CF)[C@H:1]([O:2][NH:3]C)[S:4]N>>CCC(CF)[CH-:1][SH+:4]N.C[N:3]=[O:2]
broken C1–O2, N3–H5; formed S4–H5
Ea = 81.5 ± 0.8 kcal/mol, ΔE +70.8 ± 0.8 kcal/mol


S=[C:1]=C(ONS)SOC[SH:2]>>[S-][C:1]1=C(ONS)SOC[SH+:2]1
formed C1–S2
Ea = 22.1 ± 0.7 kcal/mol, ΔE +14.6 ± 0.7 kcal/mol

S=[C:1]=C(ONS)[S:2][O:3][CH2:4]S>>S=[CH:1]C(ONS)=[S:2].S[CH:4]=[O:3]
broken S2–O3, C4–H5; formed C1–H5
Ea = 31.4 ± 0.7 kcal/mol, ΔE -24.6 ± 0.7 kcal/mol

S=C=C(SOCS)[O:1][NH:2][SH:3]>>S=C=C(SOCS)[OH:1].[NH:2]=[S:3]
broken O1–N2, S3–H4; formed O1–H4
Ea = 43.2 ± 0.7 kcal/mol, ΔE -3.9 ± 2.1 kcal/mol


CC(C)C[CH2:1][CH2:2][O:3]P>>CC(C)C[CH:1]=[CH2:2].P[OH:3]
broken C1–H4, C2–O3; formed O3–H4
Ea = 69.8 ± 0.6 kcal/mol, ΔE +15.7 ± 0.6 kcal/mol

CC(C)CC[CH2:1][O:2][PH2:3]>>CC(C)CC[CH:1]=[O:2].[PH3:3]
broken C1–H4, O2–P3; formed P3–H4
Ea = 80.4 ± 0.6 kcal/mol, ΔE +18.7 ± 0.6 kcal/mol

C[CH:2]([CH3:1])[CH2:3]CCOP>>C[CH:2]=[CH2:1].POCC[CH3:3]
broken C1–H4, C2–C3; formed C3–H4
Ea = 96.4 ± 2.1 kcal/mol, ΔE +23.6 ± 0.6 kcal/mol

CC(C)[CH2:1][CH2:2][CH2:3][O:4]P>>CC(C)[CH2:1][O:4]P.[CH2:2]=[CH2:3]
broken C1–C2, C3–O4; formed C1–O4
Ea = 105.1 ± 0.6 kcal/mol, ΔE +25.0 ± 0.6 kcal/mol


FCC1=N[C@H:1]2C[C@@:2]12F>>FCC1=[C:2](F)C[CH:1]=N1
broken C1–C2
Ea = 26.1 ± 2.1 kcal/mol, ΔE -46.9 ± 0.6 kcal/mol

FC[C:1]1=N[C@H:2]2[CH2:3][C@@:4]12F>>FC[C:1]#[N+][CH-:2][C:4](F)=[CH2:3]
broken C1–C4, C2–C3
Ea = 46.2 ± 0.6 kcal/mol, ΔE -4.9 ± 0.6 kcal/mol

FCC1=[N:1][C@H:2]2[CH2:3][C@@:4]12F>>FCC1=[C:4](F)[C:2](=[CH2:3])[NH:1]1
broken C2–H5, C3–C4; formed N1–H5
Ea = 62.7 ± 2.1 kcal/mol, ΔE -12.2 ± 0.6 kcal/mol

FCC1=[N:1][C@H:2]2[CH2:3][C@@:4]12F>>FCc1[nH:1][cH:2][cH:3][c:4]1F
broken C2–C4, C3–H5; formed N1–H5
Ea = 64.7 ± 0.6 kcal/mol, ΔE -63.0 ± 0.6 kcal/mol

F[C@@]12C[C@@H]1[N:2]=C2[CH2:1]F>>F[C@@]12C[C@@H]1[NH:2]/C2=[CH:1]/F
broken C1–H3; formed N2–H3
Ea = 74.1 ± 0.6 kcal/mol, ΔE -2.5 ± 0.6 kcal/mol


CCN(C)[C:1](C)([OH:2])[C:3]#N>>CCN(C)[C:1](C)=[O:2].N#[CH:3]
broken C1–C3, O2–H4; formed C3–H4
Ea = 28.1 ± 0.7 kcal/mol, ΔE -2.9 ± 0.6 kcal/mol

CC[N:1](C)[C:2](C)(C#N)[OH:3]>>CC[NH:1]C.C[C:2](C#N)=[O:3]
broken N1–C2, O3–H4; formed N1–H4
Ea = 35.7 ± 0.6 kcal/mol, ΔE +14.1 ± 0.6 kcal/mol

C[CH2:1][N:2](C)[C:3](C)(O)C#[N:4]>>C/[CH:1]=[N:2]/C.C[C:3](O)=C=[NH:4]
broken C1–H5, N2–C3; formed N4–H5
Ea = 67.2 ± 0.7 kcal/mol, ΔE +43.0 ± 0.6 kcal/mol

CCN(C)[C:1](C#N)([CH3:2])[OH:3]>>CCN(C)[C:1](C#N)=[O:3].[CH4:2]
broken C1–C2, O3–H4; formed C2–H4
Ea = 81.3 ± 0.6 kcal/mol, ΔE -5.2 ± 0.6 kcal/mol

CN(C(C)(O)C#[N:2])[CH2:1]C>>CN1[C@](C)(O)[C][NH:2][C@H:1]1C
broken C1–H3; formed C1–N2, N2–H3
Ea = 87.5 ± 0.6 kcal/mol, ΔE +27.7 ± 0.6 kcal/mol


C=C(C)N(Br)[P:1]1[CH2:2][CH:3](O)[O:4]1>>C=C(C)N(Br)[P:1]=[O:4].O[CH:3]=[CH2:2]
broken P1–C2, C3–O4
Ea = 29.1 ± 0.7 kcal/mol, ΔE +4.7 ± 0.7 kcal/mol

C=C(C)N(Br)[P:1]1[CH2:2][CH:3](O)[O:4]1>>C=C(C)N(Br)[P:1]=[CH2:2].O[CH:3]=[O:4]
broken P1–O4, C2–C3
Ea = 47.7 ± 0.8 kcal/mol, ΔE +20.9 ± 0.8 kcal/mol

C=C(C)N(Br)[P:1]1O[CH:3]([OH:4])[CH2:2]1>>C=C(C)N(Br)[P:1]12=[CH:2][CH:3]1O2.[OH2:4]
broken C2–H5, C3–O4; formed P1–C3, O4–H5
Ea = 65.0 ± 0.8 kcal/mol, ΔE +26.0 ± 0.7 kcal/mol


CS[CH2:1][OH+:2]C(C)=[O:3]>>CS[CH2:1]/[O+:3]=C(/C)[OH:2]
broken C1–O2; formed C1–O3
Ea = 1.1 ± 0.5 kcal/mol, ΔE -20.1 ± 0.5 kcal/mol

C[S:2]C[OH+:1][C:3](C)=O>>C[S+:2](C[OH:1])[C:3](C)=O
broken O1–C3; formed S2–C3
Ea = 1.9 ± 0.5 kcal/mol, ΔE -10.7 ± 0.5 kcal/mol

CC(=O)[OH+:1]C[S:2]C>>CC(=O)[O:1]C[SH+:2]C
broken O1–H3; formed S2–H3
Ea = 14.3 ± 0.5 kcal/mol, ΔE -17.5 ± 0.5 kcal/mol

CSC[OH+:1]C(C)=[O:2]>>CSC[O:1]C(C)=[OH+:2]
broken O1–H3; formed H3–O2
Ea = 27.4 ± 0.5 kcal/mol, ΔE -20.1 ± 0.5 kcal/mol


B1CC1[CH:4]=[S:3].O=N[PH:1]C=[S:2]>>O=N/[P:1]=C/[S:2][S:3][CH2:4]C1BC1
broken P1–H5; formed S2–S3, H5–C4
Ea = 9.7 ± 2.1 kcal/mol, ΔE -30.0 ± 2.1 kcal/mol

B1CC1[CH:4]=[S:3].S=C[PH:2]N=[O:1]>>S=C/[P:2]=N\[O:1][C@@H:4]([C@H]1BC1)[SH:3]
broken P2–H5; formed O1–C4, H5–S3
Ea = 14.1 ± 2.1 kcal/mol, ΔE -28.0 ± 2.1 kcal/mol


CS[NH:1]C(C)C.NC[C:2](F)=[S:3]>>CS[N:1](C(C)C)[C:2](F)(CN)[SH:3]
broken N1–H4; formed N1–C2, H4–S3
Ea = 32.0 ± 0.8 kcal/mol, ΔE -13.4 ± 0.8 kcal/mol

CC(C)NS[CH3:1].NC[C:2](=S)[F:3]>>CC(C)NS[CH2:1][C:2](=S)CN.[FH:3]
broken C1–H4, C2–F3; formed C1–C2, H4–F3
Ea = 70.5 ± 0.8 kcal/mol, ΔE -6.0 ± 0.8 kcal/mol


C=[C:1]1C(F)=C(S)[C:2]1(C)N>>C=[C:1]=C(F)/C(S)=[C:2](\C)N
broken C1–C2
Ea = 33.2 ± 0.6 kcal/mol, ΔE +6.3 ± 0.6 kcal/mol

C=[C:1]1C(F)=C(S)[C:2]1(C)N>>C=[C:1]=C(F)/C(S)=[C:2](/C)N
broken C1–C2
Ea = 42.7 ± 0.6 kcal/mol, ΔE +8.1 ± 0.7 kcal/mol

C=C1C(F)=[C:1](S)[C:2]1(N)[CH3:3]>>C=C(/C(F)=[CH:1]/S)[C:2](N)=[CH2:3]
broken C1–C2, C3–H4; formed C1–H4
Ea = 45.7 ± 0.6 kcal/mol, ΔE -8.1 ± 0.6 kcal/mol

C=C1[C:1]([F:2])=[C:3]([SH:4])[C:5]1(C)N>>C=C([C:1]#[C:3][S-:4])[C:5](C)=[NH2+].[FH:2]
broken C1–F2, C3–C5, S4–H6; formed F2–H6
Ea = 69.1 ± 0.6 kcal/mol, ΔE +22.0 ± 0.6 kcal/mol

CC1([NH2:3])C(S)=C(F)[C:2]1=[CH2:1]>>C[C@]12C(S)=C(F)[C@@:2]1([CH3:1])[NH:3]2
broken N3–H4; formed C1–H4, C2–N3
Ea = 74.9 ± 0.6 kcal/mol, ΔE +24.8 ± 0.6 kcal/mol


C[N:3](C(CO)=[CH2:4])[N:2]=[CH2:1]>>C/[N:3]=C(\CO)[CH3:4].[CH:1]#[N:2]
broken C1–H5, N2–N3; formed C4–H5
Ea = 40.5 ± 0.6 kcal/mol, ΔE -11.7 ± 0.6 kcal/mol

C=NN(C)C(C[OH:2])=[CH2:1]>>C=N/[N+](C)=C(/C[O-:2])[CH3:1]
broken O2–H3; formed C1–H3
Ea = 54.4 ± 0.6 kcal/mol, ΔE +46.7 ± 0.6 kcal/mol

C=C(CO)[N:3](C)[N:2]=[CH2:1]>>C=C(CO)[NH:3]C.[CH:1]#[N:2]
broken C1–H4, N2–N3; formed N3–H4
Ea = 64.5 ± 0.6 kcal/mol, ΔE -11.7 ± 0.6 kcal/mol

C=C(C[OH:3])N(C)[N:2]=[CH2:1]>>C=C1C[O:3][CH2:1][NH:2]N1C
broken O3–H4; formed C1–O3, N2–H4
Ea = 64.7 ± 0.6 kcal/mol, ΔE -4.6 ± 0.6 kcal/mol


C1CC1[CH:2]=[S:1].CC1(F)C[BH:3]C1>>CC1(F)C[B:3]([S:1][CH2:2]C2CC2)C1
broken B3–H4; formed S1–B3, C2–H4
Ea = 2.6 ± 0.8 kcal/mol, ΔE -52.1 ± 0.8 kcal/mol

CC1(F)C[BH:2][CH2:3]1.S=C[CH:1]1CC1>>CC(F)(C[BH:2][C:1]1(C=S)CC1)[CH3:3]
broken C1–H4, B2–C3; formed C1–B2, H4–C3
Ea = 23.6 ± 0.8 kcal/mol, ΔE -35.7 ± 0.8 kcal/mol